Isomers by computed energy, eV (electronic energies, gas phase; best shapes found; ±0.03 eV)

| isomer | energy |
|---|---|
| C/C=C/C[SiH2]C(=O)F | 0.00 |
| C[C@H]1O[C@]2(F)C[C@H]1[SiH2]2 | 1.17 |
| C[C@H]1O[SiH2][C@]2(F)C[C@H]12 | 1.18 |

---

| isomer | energy |
|---|---|
| C=N[C@H](S)[C@@H](O)C(=O)C=N | 0.00 |
| N=C=C1OCN[C@H](S)[C@H]1O | 0.50 |
| C=N[C@H](S)[C@@H](O)C(O)=C=N | 0.87 |
| N=C=C1OC[NH2+][C@H]([S-])[C@H]1O | 1.32 |
| N#C[C-]1OCN[C@H](S)[C@H]1[OH2+] | 2.88 |